Calculated reactions, lowest barriers found (electronic energies, gas phase; products apart; machine-learned potential)

From C[C@@H]1C[C@H](CS)C(S)=N1
→ C[C@@H]1C[C@H](CS)C(=S)N1: barrier 31 ± 1 kcal/mol   ΔE = -13 ± 1 kcal/mol
→ C[C@@H]1C[C@@H]2CS[C@]2(S)N1: barrier 39 ± 1 kcal/mol   ΔE = 9 ± 1 kcal/mol
→ C=C1CC(C)N=C1S.S: barrier 75 ± 1 kcal/mol   ΔE = 19 ± 1 kcal/mol
→ CC(CCCS)N=C=S: barrier 78 ± 1 kcal/mol   ΔE = 2 ± 1 kcal/mol
→ C[C@@H]1C[C@]2(CS)[C@H](S)N12: barrier 83 ± 2 kcal/mol   ΔE = 46 ± 1 kcal/mol